Loss of formaldehyde: 8 computed examples (gas phase, no zero-point energy; products apart, ions in contact; closed-shell steps only; ±0.5 kcal/mol)

barrier, reaction energy in kcal/mol
CC(C=S)CO | C/C=C/S.C=O | 37.8 | 21.3
C=C(S)C(C)(N)OCO | C=C(S)C(C)(N)O.C=O | 50.5 | 13.8
COC[O+]=C=NC[SiH3] | C=O.CN(C#[O+])C[SiH3] | 55.0 | -6.2
O=COCOc1ccccc1 | C=O.O=COc1ccccc1 | 67.5 | 16.0
CC(CO)N=C=O | C/C=N/C=O.C=O | 72.2 | 36.9
C=C(N)C(C)(OC)OC | C=O.CO/C(C)=C(/C)N | 52.1 | 16.7
C/C=C(\CO)N(C)OC | C=O.CC/C(CO)=N\C | 29.1 | -26.8
C=C(F)C(N)CO | C/C(F)=C\N.C=O | 47.7 | 20.4